Isomers by computed energy, kcal/mol (electronic energies, gas phase; best shapes found; machine-learned potential, ±0.6 kcal/mol)

CN1C=COC(C=O)C1 < C=COC1CN(C)C1=O < CN1C[C@H]2OC=CO[C@H]21 < CN1C=C(OCC=O)C1
0.0, 0.1, 18.4, 34.6

C[C@@H]1N[C@H](N)C[C@@H]1Br < C[C@H](N)[C@@H](Br)/C=C/N < C[C@H](N)/C=C/[C@H](N)Br < C[C@@H]1N[C@@H](CN)[C@@H]1Br
0.0, 8.1, 10.8, 20.4